Lowest calculated barriers found (electronic energies, gas phase; products apart)

# CC(F)C1=NOO1
- CC(F)C(=O)N=O: barrier 67 ± 9 kJ/mol   ΔE = -191 ± 9 kJ/mol  (ring opening)
- C=CC1=NOO1.F: barrier 264 ± 2 kJ/mol   ΔE = 41 ± 2 kJ/mol  (loss of hydrogen fluoride)
# O=C=C(Cl)C1=CNO1
- N=CC(=O)C(Cl)=C=O: barrier 67 ± 2 kJ/mol   ΔE = -284 ± 2 kJ/mol  (ring opening)
- O=C1ONC=C=C1Cl: barrier 127 ± 2 kJ/mol   ΔE = -7 ± 2 kJ/mol  ([1,3] shift of a group)
- O=C1C(Cl)=C2ONC12: barrier 143 ± 2 kJ/mol   ΔE = 108 ± 2 kJ/mol  (ring closure (ring of 4))
- O=C=C(Cl)C1[C]NO1: barrier 265 ± 2 kJ/mol   ΔE = 120 ± 2 kJ/mol  ([1,2] hydrogen shift)
# N=C(Cl)CS
- Cl.N#CCS: barrier 178 ± 2 kJ/mol   ΔE = 25 ± 1 kJ/mol  (loss of hydrogen chloride)
- Cl.N=C=CS: barrier 190 ± 1 kJ/mol   ΔE = 124 ± 1 kJ/mol  (loss of hydrogen chloride)
- N=C(S)CCl: barrier 269 ± 2 kJ/mol   ΔE = 5 ± 1 kJ/mol
- C=C(Cl)NS: barrier 285 ± 8 kJ/mol   ΔE = 78 ± 1 kJ/mol  ([1,3] shift of a group)
- C=C=N.SCl: barrier 356 ± 9 kJ/mol   ΔE = 165 ± 1 kJ/mol
- SC/C=N\Cl: barrier 390 ± 2 kJ/mol   ΔE = 115 ± 1 kJ/mol
- CS.N#CCl: barrier 425 ± 2 kJ/mol   ΔE = 93 ± 1 kJ/mol  (loss of methanethiol)
# O=C=C1CCNC(=O)O1
- O=C=C1CCN=C(O)O1: barrier 199 ± 3 kJ/mol   ΔE = 55 ± 3 kJ/mol  ([1,3] hydrogen shift)
- O=C1CCNC1=O.[C-]#[O+]: barrier 208 ± 3 kJ/mol   ΔE = -68 ± 3 kJ/mol  (loss of carbon monoxide)
- O=C1O[C@]23NCC[C@@]12O3: barrier 234 ± 3 kJ/mol   ΔE = 187 ± 3 kJ/mol
- O=C=NCCC(=O)C=O: barrier 272 ± 3 kJ/mol   ΔE = -32 ± 3 kJ/mol
- O=C=NCCC(O)=C=O: barrier 293 ± 3 kJ/mol   ΔE = 48 ± 3 kJ/mol
# COC(C)(SC)C(N)=S
- COC(C)(SC)C(=N)S: barrier 173 ± 3 kJ/mol   ΔE = 50 ± 3 kJ/mol  ([1,3] hydrogen shift)
- C=C(OC)C(N)=S.CS: barrier 242 ± 3 kJ/mol   ΔE = 86 ± 3 kJ/mol  (loss of methanethiol)
- C=C(SC)C(N)=S.CO: barrier 310 ± 3 kJ/mol   ΔE = 76 ± 3 kJ/mol  (loss of methanol)
- CC(=S)C(N)=S.COC: barrier 321 ± 3 kJ/mol   ΔE = 95 ± 3 kJ/mol
- COC(C)SC.N=C=S: barrier 421 ± 3 kJ/mol   ΔE = 75 ± 3 kJ/mol
# N=CC(=C=C=O)CS
- O=C=CC1(CS)C=N1: barrier 181 ± 9 kJ/mol   ΔE = 51 ± 2 kJ/mol
- C#N.O=CC#CCS: barrier 203 ± 2 kJ/mol   ΔE = 70 ± 2 kJ/mol  (loss of hydrogen cyanide)
- C=S.N=CC#CC=O: barrier 222 ± 2 kJ/mol   ΔE = 150 ± 2 kJ/mol
- N=CC1=CC(=O)SC1: barrier 258 ± 2 kJ/mol   ΔE = -200 ± 2 kJ/mol
# [BH3-][NH+]1CC1C(C)=O
- BNC/C=C(/C)O: barrier 198 ± 2 kJ/mol   ΔE = -132 ± 2 kJ/mol
- [BH3-][N+]12CC1C2(C)O: barrier 216 ± 2 kJ/mol   ΔE = 132 ± 2 kJ/mol
- BNC(C)C(C)=O: barrier 245 ± 2 kJ/mol   ΔE = -185 ± 2 kJ/mol
- BNCCC(C)=O: barrier 247 ± 3 kJ/mol   ΔE = -186 ± 2 kJ/mol
- CC(=O)C1[BH2-][NH+]1C: barrier 263 ± 2 kJ/mol   ΔE = -90 ± 2 kJ/mol
- BN1C[C@H]1[C@@H](C)O: barrier 267 ± 2 kJ/mol   ΔE = -44 ± 2 kJ/mol
# C=C(CC)C(=C)C(=C=O)SC
- C=C(CC)C(C)=C=C=O.C=S: barrier 229 ± 3 kJ/mol   ΔE = 161 ± 3 kJ/mol
- C/C=C1\CC(=O)C(SC)=C1C: barrier 285 ± 9 kJ/mol   ΔE = -140 ± 3 kJ/mol
- CCC1=CC(=O)C(SC)=C1C: barrier 357 ± 3 kJ/mol   ΔE = -100 ± 3 kJ/mol